[1,3] shift of a group: 25 computed examples (gas phase, no zero-point energy; closed-shell steps only)

(reaction energy; kcal/mol)
CO/C(C)=C1\CN1 → CC(=O)C1(C)CN1: -38.0 ± 0.5
CP(C)C1C=COC1 → CP(C)[C@H]1C[C@H]1C=O: +3.8 ± 0.6
NC1C=COC1 → NC1C=CCO1: -3.5 ± 0.4
C=C(CO/C=C/CF)OC → CCC(=O)CO/C=C/CF: -20.7 ± 0.7
CC(=O)NC1C=COC1 → CC(=O)N[C@H]1C[C@H]1C=O: +5.7 ± 0.7
FC(F)(F)OC1C=COC1 → FC(F)(F)OC1C=CCO1: -1.9 ± 0.7
C#CC1C=COC1 → C#C[C@H]1C[C@H]1C=O: +3.2 ± 0.3
C#CC(C)(F)CN → CC(=C=CF)CN: +3.9 ± 0.5
OCC1C=COC1 → O=C[C@H]1C[C@H]1CO: +4.5 ± 0.3
C=CON(C)C(=C)S → C=C(S)N(C)CC=O: -41.3 ± 0.6
COCC1C=COC1 → COC[C@H]1C[C@H]1C=O: +4.5 ± 0.4
CNCCC#COP → CNCCC(P)=C=O: -30.8 ± 0.6
CC(=O)N1CC1N → CC1=NCC(N)O1: -21.5 ± 0.5
C[C@H](F)[C@@](C)(Br)/C=C/N → C/C(=C\[C@H](N)Br)[C@H](C)F: +0.3 ± 0.6
N#CN=C=NC1OCCO1 → N#C/N=C1/N=COCCO1: -10.7 ± 0.7
OCC1C=COC1 → O=C[C@H]1C[C@@H]1CO: +4.9 ± 0.3
C[C@H](F)[C@@](C)(Br)/C=C/N → C/C(=C/[C@@H](N)Br)[C@H](C)F: +1.3 ± 0.6
CNC(N)(CO)N=C=O → CN/C(N)=N\C(=O)CO: -5.8 ± 0.6
FC(F)C1C=COC1 → O=C[C@H]1C[C@H]1C(F)F: +5.6 ± 0.6
FN(F)C(OCl)=C1CCC1 → F/N=C(\OCl)C1(F)CCC1: -50.7 ± 0.7
N#CC1C=COC1 → N#C[C@H]1C[C@@H]1C=O: +2.7 ± 0.5
S=C(Cl)OC1=CCCC1 → O=C1CCCC1C(=S)Cl: -15.7 ± 0.6
SC1C=COC1 → O=C[C@H]1C[C@H]1S: +6.8 ± 0.5
C=C(Br)/C(C)=C(\C)CCl → C=C(C)C(C)(Cl)C(=C)Br: +1.1 ± 0.6
C=C1OCOC1(C)O → CC1=C(CO)OCO1: +10.1 ± 0.3